Easiest reactions found, calculated (electronic energies, gas phase; reactants and products apart; closed-shell steps only; machine-learned potential, ±2 kJ/mol)

Reactant: C=C(O)CCC(C)Cl
Product: C=C(O)C/C=C/C.Cl
Reaction energy: +84 kJ/mol
Barrier: 236 kJ/mol

Reactant: C=C(O)CCC(C)Cl
Product: C=CCCC(=C)O.Cl
Reaction energy: +93 kJ/mol
Barrier: 241 kJ/mol

Reactant: C=C(O)CCC(C)Cl
Product: C=C(O)CC(C)CCl
Reaction energy: +7 kJ/mol
Barrier: 316 kJ/mol

Reactant: C=C(O)CCC(C)Cl
Product: C=C(O)CCCCCl
Reaction energy: +12 kJ/mol
Barrier: 318 kJ/mol

Reactant: C=C(O)CCC(C)Cl
Product: C=C=CCC(C)Cl.O
Reaction energy: +125 kJ/mol
Barrier: 363 kJ/mol

Reactant: C=C(O)CCC(C)Cl
Product: C=C=O.CCC(C)Cl
Reaction energy: +70 kJ/mol
Barrier: 379 kJ/mol

Reactant: NC(O)OCF.ON/C=C/F
Product: NC(O)OCF.[O-]/[NH+]=C/CF
Reaction energy: -10 kJ/mol
Barrier: 166 kJ/mol

Reactant: NC(O)OCF.ON/C=C/F
Product: ONC[C@H](F)N[C@H](O)OCF
Reaction energy: -114 kJ/mol
Barrier: 232 kJ/mol

Reactant: NC(O)OCF.ON/C=C/F
Product: N[C@H](OCF)O[C@@H](F)CNO
Reaction energy: -109 kJ/mol
Barrier: 242 kJ/mol

Reactant: [SiH3]/N=C1/CCCO1
Product: N#CCCCO[SiH3]
Reaction energy: -29 kJ/mol
Barrier: 173 kJ/mol

Reactant: [SiH3]/N=C1/CCCO1
Product: OCCC=C=N[SiH3]
Reaction energy: +119 kJ/mol
Barrier: 322 kJ/mol

Reactant: [SiH3]/N=C1/CCCO1
Product: O=CCC/C=N/[SiH3]
Reaction energy: +60 kJ/mol
Barrier: 328 kJ/mol

Reactant: [SiH3]/N=C1/CCCO1
Product: C=CC/C(O)=N/[SiH3]
Reaction energy: +45 kJ/mol
Barrier: 352 kJ/mol

Reactant: CN/C(=C/OC)OC
Product: C/N=C(/COC)OC
Reaction energy: -48 kJ/mol
Barrier: 213 kJ/mol

Reactant: CN/C(=C/OC)OC
Product: C[N-]/C(=C/OC)[OH+]C
Reaction energy: +228 kJ/mol
Barrier: 245 kJ/mol

Reactant: CN/C(=C/OC)OC
Product: CN=C=COC.CO
Reaction energy: +113 kJ/mol
Barrier: 245 kJ/mol

Reactant: CN/C(=C/OC)OC
Product: CNC(=O)C(C)OC
Reaction energy: -187 kJ/mol
Barrier: 278 kJ/mol